Calculated barriers (gas phase, no zero-point energy; relative to separate molecules; closed-shell steps only; machine-learned potential, ±0.6 kcal/mol)

CCC1(F)CC/C1=C\F

| product | barrier (kcal/mol) | kind |
|---|---|---|
| CCC1=CC/C1=C\F.F | 62 | loss of hydrogen fluoride |
| C=C.FCC1=C(F)CC1 | 67 | loss of ethylene |

* * *

O.SCC1CC1

| product | barrier (kcal/mol) | kind |
|---|---|---|
| OSCC1CC1.[H][H] | 98 |  |